[1,2] hydrogen shift, calculated (gas phase, no zero-point energy; closed-shell steps only; from a machine-learned potential)

barrier, reaction energy in eV
OC1C=NOCO1 → OC1[C]NOCO1: 3.50 ± 0.02, 1.56 ± 0.02
C[C@H](C/C=C\[C@]1(C)CP1)NO → C[C@H](C/C=C\[C@]1(C)CP1)[NH2+][O-]: 2.01 ± 0.03, 0.66 ± 0.03
FCC1CC=NN1 → FCC1C[C]NN1: 3.26 ± 0.02, 1.63 ± 0.02
COSCC=S(C)(=O)[O-] → COS[CH-]CS(C)(=O)=O: 2.22 ± 0.03, -0.34 ± 0.03
CC(N=O)C(=S)C#N → C/C([NH+]=O)=C(/[S-])C#N: 2.22 ± 0.02, -0.76 ± 0.02
CC1C/C1=N/C#CO → CC1CC1=[N+]=C=C[O-]: 2.47 ± 0.02, -0.29 ± 0.02
C=NC#N → [CH]NC#N: 3.93 ± 0.01, 1.94 ± 0.01
CC1C(F)=CSN=C1N → CC1=C(F)[CH-][S+]=NC1N: 3.23 ± 0.03, 1.13 ± 0.03
O=C1S[C@H]2CO[C@@H]1N2O → O=C1SC2COC1[NH+]2[O-]: 4.15 ± 0.03, 0.95 ± 0.03
FCCC1=C(F)OC1 → FCCC1[CH-][O+]=C1F: 3.00 ± 0.02, 1.92 ± 0.02
C=CC(C)C#CNCCC → C=C/C(C)=C\[C]NCCC: 2.60 ± 0.03, 0.32 ± 0.03
OCC1OC=NO1 → OCC1O[C]NO1: 2.81 ± 0.02, 1.34 ± 0.02